Lowest calculated barriers found (gas phase, electronic energies; reactants and products apart; ±0.7 kcal/mol)

Br.CSC(=O)C[Si](C)(C)C
  CSC(O)(Br)C[Si](C)(C)C   Ea = 17.1 kcal/mol   energy change 4.2 kcal/mol
  CS.C[Si](C)(C)CC(=O)Br   Ea = 22.1 kcal/mol   energy change 5.6 kcal/mol
  CBr.C[Si](C)(C)CC(=O)S   Ea = 67.4 kcal/mol   energy change 5.4 kcal/mol